Loss of methylamine, calculated (gas phase, electronic energies; products apart; closed-shell steps only; ±0.6 kcal/mol)

(reaction energy, barrier; kcal/mol)
C=C(C)C(CSC)NC>>C=C(C)/C=C/SC.CN  14  68
C=C(C)C(N)(CF)OC>>C=C(C)C(=O)CF.CN  6  72
CCC1(NC)NC=CO1>>CCc1ncco1.CN  -3  47
CNC1CCN=C1Cl>>CN.ClC1=CCC=N1  19  59
CCC(C)(C)C(C)(NC)NO>>C=C(NO)C(C)(C)CC.CN  15  71
CNNCCC(C)N>>CC(N)CC=N.CN  -8  73